Calculated reaction energies (gas phase, electronic energies; products apart; closed-shell steps only; from a machine-learned potential, ±0.7 kcal/mol)

{
  "reactant": "O=C(O)CCc1cccs1",
  "reactions_kcal_mol": [
    {
      "product": "O=C1CCC2(CC=CS2)O1",
      "reaction_energy": 12.1
    },
    {
      "product": "O=C1CC[C@H]2SC=C[C@@H]2O1",
      "reaction_energy": 20.6
    },
    {
      "product": "OC(O)=CCc1cccs1",
      "reaction_energy": 25.8,
      "type": "[1,3] hydrogen shift"
    },
    {
      "product": "CCc1cccs1.O=C=O",
      "reaction_energy": -4.4,
      "type": "loss of carbon dioxide"
    },
    {
      "product": "OC1=CCC2(CC=CS2)O1",
      "reaction_energy": 36.2
    },
    {
      "product": "O=C(O)[C@H]1C[C@]12C=CCS2",
      "reaction_energy": 27.6
    },
    {
      "product": "O=C(O)CC=C=C/C=C\\S",
      "reaction_energy": 50.0
    }
  ]
}

---

{
  "reactant": "CC(=O)C(CCCl)C(=O)O",
  "reactions_kcal_mol": [
    {
      "product": "C/C(O)=C\\CCCl.O=C=O",
      "reaction_energy": 4.9,
      "type": "loss of carbon dioxide"
    },
    {
      "product": "C=C=O.OC(O)=CCCCl",
      "reaction_energy": 52.3,
      "type": "loss of ketene"
    },
    {
      "product": "C=CC(C(C)=O)C(=O)O.Cl",
      "reaction_energy": 21.2,
      "type": "loss of hydrogen chloride"
    },
    {
      "product": "C=CCl.CC(=O)C=C(O)O",
      "reaction_energy": 33.5
    },
    {
      "product": "C=C(O)C(CCCl)C(=O)O",
      "reaction_energy": 9.0,
      "type": "[1,3] hydrogen shift"
    },
    {
      "product": "CC(=O)CCCCl.O=C=O",
      "reaction_energy": -7.2,
      "type": "loss of carbon dioxide"
    },
    {
      "product": "CC(=O)C(=C=O)CCCl.O",
      "reaction_energy": 30.9,
      "type": "loss of water"
    }
  ]
}

---

{
  "reactant": "N=C=C(/C=C\\N)CO",
  "reactions_kcal_mol": [
    {
      "product": "N=C/C=C(\\C=N)CO",
      "reaction_energy": -5.2,
      "type": "[1,5] hydrogen shift"
    }
  ]
}